Easiest reactions found, calculated (gas phase, electronic energies; products apart; from a machine-learned potential)

Reactions of C=C1N=CC(S)(S)CO1

| product | barrier (kcal/mol) | reaction energy (kcal/mol) | kind |
|---|---|---|---|
| CC1=N[C@H]2S[C@@]2(S)CO1 | 34.0 ± 0.6 | -11.6 ± 0.6 |  |
| C=C1N=CC(=S)CO1.S | 44.4 ± 0.7 | 15.4 ± 0.6 | loss of hydrogen sulfide |
| SCC1=NC=C(S)CO1 | 50.9 ± 2.1 | -8.8 ± 0.6 | [1,5] shift of a group |
| C=C1N[C@H]2S[C@@]2(S)CO1 | 60.4 ± 0.7 | 1.9 ± 0.6 |  |
| C=C=NCC(S)(S)C=O | 74.7 ± 0.7 | 15.2 ± 0.6 |  |
| C=C(/N=C\C(=S)S)OC | 81.4 ± 0.6 | 17.0 ± 0.6 |  |